Calculated reactions, lowest barriers found (electronic energies, gas phase; products apart; closed-shell steps only; machine-learned potential)

{"reactant": "C=C(F)[C@](C)(C#CN)[C@H](N)Cl", "reactions_kj_mol": [{"product": "C=C(F)C(C)(C#CN)C=N.Cl", "barrier": 128, "reaction_energy": 65, "error": 3, "type": "loss of hydrogen chloride"}, {"product": "C/C(F)=C(/C)C#CN.N=CCl", "barrier": 190, "reaction_energy": 49, "error": 3}, {"product": "C[C@]1([C@H](N)Cl)C(=C=N)[C@]1(C)F", "barrier": 199, "reaction_energy": -3, "error": 3}, {"product": "C=C(F)/C(C)=C\\[C]N.N=CCl", "barrier": 270, "reaction_energy": 130, "error": 3}]}

---

{"reactant": "CCC(S)(Cl)C(=C=O)OC=O", "reactions_kj_mol": [{"product": "CC/C(S)=C1/OC(Cl)OC1=O", "barrier": 94, "reaction_energy": -102, "error": 3}, {"product": "CC[C@]1(Cl)SC(=O)[C@@H]1OC=O", "barrier": 162, "reaction_energy": -110, "error": 4}, {"product": "CC[C@]1(Cl)S[C@H]1OC=O.[C-]#[O+]", "barrier": 179, "reaction_energy": -44, "error": 3, "type": "loss of carbon monoxide"}, {"product": "CC[C@]1(Cl)S[C@H](O)OC1=C=O", "barrier": 189, "reaction_energy": 19, "error": 3}, {"product": "CCC1(Cl)SC(O)=C1OC=O", "barrier": 263, "reaction_energy": -36, "error": 3}]}

---

{"reactant": "N[C@]1(Cl)CO[C@H](S)C1", "reactions_kj_mol": [{"product": "Cl.N=C1COC(S)C1", "barrier": 108, "reaction_energy": 66, "error": 2, "type": "loss of hydrogen chloride"}, {"product": "NC(Cl)(CO)CC=S", "barrier": 166, "reaction_energy": 31, "error": 2}, {"product": "CC(N)(Cl)COC=S", "barrier": 333, "reaction_energy": 12, "error": 2}]}

---

{"reactant": "C=C(CC)C(F)/C(C)=N/N", "reactions_kj_mol": [{"product": "C=C1[C@H](F)[C@@](C)(CC)N1N", "barrier": 260, "reaction_energy": 53, "error": 9}, {"product": "C=C(CC)/C(F)=C(/C)NN", "barrier": 285, "reaction_energy": 50, "error": 3, "type": "[1,3] hydrogen shift"}, {"product": "C=C1[C@H](F)[C@H](CC)CN1N", "barrier": 311, "reaction_energy": -12, "error": 9}]}